Easiest reactions found, calculated (electronic energies, gas phase; reactants and products apart; closed-shell steps only; machine-learned potential)

product, barrier, reaction energy (kJ/mol)

Reactions of CC(C=N)ON.N=C=C1NS1
C[C@@H](ON)[C@@H](N)[C@@]1(C#N)NS1	17 ± 3	-269 ± 3
CC(ON)C1NC(=N)[C-]2N[S+]21	68 ± 3	-52 ± 3
Reactions of CC(=O)O/C=C/C=C\C(=O)O
CC(=O)OC1C=CC=C(O)O1	119 ± 2	39 ± 2
CC(=O)O[C@@H]1C=C[C@@H]1C(=O)O	170 ± 2	58 ± 2
CC(=O)O[C@@H]1C=C[C@H]2O[C@@]12O	260 ± 2	117 ± 2
Reactions of C/C=C/N(C)C.CCO
CCOC(CC)N(C)C	153 ± 3	-68 ± 3
CCOC(C)CN(C)C	255 ± 3	-52 ± 3
CCC(CCO)N(C)C	309 ± 3	-86 ± 3
CC/C(C)=C\N(C)C.O	412 ± 3	-41 ± 3
Reactions of C/C(=C\C(C)(C)C)c1cccs1
C/C(C=C=CC=S)=C\C(C)(C)C	430 ± 4	187 ± 4
Reactions of C/C=C\c1ccco1.C=[N+](C)[O-]
C[C@@H]1ON(C)C[C@@H]1c1ccco1	56 ± 4	-128 ± 4
C=NC.C[C@@H]1O[C@@H]1c1ccco1	228 ± 9	-73 ± 4
C\C=C/C1=C/C=C\OCN(C)O1	310 ± 4	13 ± 4
Reactions of C=C/C=C/C1CO1.CO
C/C=C\[C@@H](CO)[C@H]1CO1	196 ± 8	-97 ± 2
OCC/C=C\CC1CO1	232 ± 8	-87 ± 2